Lowest calculated barriers found (gas phase, no zero-point energy; products apart, ions in contact; closed-shell steps only; machine-learned potential)

C=C(Br)C(C)NCC
* Br.C=C=C(C)NCC, barrier 72 ± 1 kcal/mol, energy change 30 ± 1 kcal/mol
* C=CC(=C)Br.CCN, barrier 74 ± 1 kcal/mol, energy change 20 ± 1 kcal/mol
* C=C.C=C(Br)C(C)N, barrier 74 ± 1 kcal/mol, energy change 21 ± 1 kcal/mol

* * *

O=C=C1C/C1=N/SO
* O=C=CCC#[N+]S[O-], barrier 29 ± 1 kcal/mol, energy change 0 ± 1 kcal/mol
* O=C(O)C1=C(N=S)C1, barrier 33 ± 1 kcal/mol, energy change 2 ± 2 kcal/mol
* O=C=C1C/C1=[NH+]/S[O-], barrier 43 ± 1 kcal/mol, energy change 19 ± 1 kcal/mol
* O=C=C=C/C=N\SO, barrier 62 ± 1 kcal/mol, energy change -14 ± 1 kcal/mol

* * *

C[O+](CO)OCCCl
* C=O.CO[OH+]CCCl, barrier 13 ± 1 kcal/mol, energy change 3 ± 1 kcal/mol
* C[OH+]CO.ClC1CO1, barrier 34 ± 1 kcal/mol, energy change -46 ± 1 kcal/mol
* C[OH+]COOCCCl, barrier 48 ± 1 kcal/mol, energy change -4 ± 1 kcal/mol

* * *

CCC(OC)C(=O)SC
* C=O.CC/C=C(\O)SC, barrier 68 ± 1 kcal/mol, energy change 30 ± 1 kcal/mol
* C=O.CC/C=C(/O)SC, barrier 69 ± 1 kcal/mol, energy change 31 ± 1 kcal/mol
* C/C=C/C(=O)SC.CO, barrier 74 ± 1 kcal/mol, energy change 15 ± 1 kcal/mol
* CCC(OC)SC.[C-]#[O+], barrier 79 ± 1 kcal/mol, energy change 12 ± 1 kcal/mol
* C.CCC(=O)C(=O)SC, barrier 92 ± 2 kcal/mol, energy change -2 ± 1 kcal/mol
* CCSC(=O)C(O)CC, barrier 107 ± 2 kcal/mol, energy change -12 ± 1 kcal/mol
* C=S.CCC(C=O)OC, barrier 125 ± 1 kcal/mol, energy change 42 ± 1 kcal/mol